Computed reactions, easiest found (electronic energies, gas phase; products apart; closed-shell steps only)

**C=CC[Si](C)(P)N(C)S**
→ C=CC.CN(S)[Si](C)=P: Ea = 38.9 ± 0.6 kcal/mol   energy change 29.9 ± 0.6 kcal/mol  (loss of propene)
→ C[C@H]1C[Si@@](C)(P)N(C)S1: Ea = 44.5 ± 0.7 kcal/mol   energy change -16.4 ± 0.6 kcal/mol
→ CN(S)[Si]1(C)CCCP1: Ea = 54.8 ± 0.6 kcal/mol   energy change -18.1 ± 0.6 kcal/mol
→ C=CC.C=[Si](P)N(C)S: Ea = 58.0 ± 0.6 kcal/mol   energy change 52.8 ± 0.6 kcal/mol  (loss of propene)
**B[C@H]1C=CB(O)[C@@H](F)C1=O**
→ O=C1[C@@H](BF)C=C[C@H]1BO: Ea = 35.5 ± 0.7 kcal/mol   energy change -48.5 ± 0.7 kcal/mol
→ BC1=C(O)C(F)B(O)C=C1: Ea = 43.8 ± 0.7 kcal/mol   energy change -3.5 ± 0.7 kcal/mol  ([1,3] hydrogen shift)
→ BC1C=CB(O)C(F)=C1O: Ea = 71.9 ± 0.7 kcal/mol   energy change -5.7 ± 0.7 kcal/mol
**C=C=C(C)CCBr**
→ C=C[C@]1(C)C[C@@H]1Br: Ea = 57.2 ± 2.1 kcal/mol   energy change -2.4 ± 0.5 kcal/mol
→ C=CBr.CC#CC: Ea = 57.7 ± 0.5 kcal/mol   energy change 24.9 ± 0.5 kcal/mol
→ Br.C=C=C(C)C=C: Ea = 57.7 ± 0.5 kcal/mol   energy change 18.0 ± 0.5 kcal/mol  (loss of hydrogen bromide)
→ CC1=C(C)C(Br)C1: Ea = 92.4 ± 0.5 kcal/mol   energy change -11.4 ± 0.5 kcal/mol
**C[BH-](C)[O+]1CC1CCO**
→ CB(C)OCCCCO: Ea = 39.4 ± 0.7 kcal/mol   energy change -61.7 ± 0.6 kcal/mol
→ CB(C)OC(C)CCO: Ea = 42.4 ± 0.7 kcal/mol   energy change -66.4 ± 0.6 kcal/mol
→ CCBOC(C)CCO: Ea = 52.0 ± 0.6 kcal/mol   energy change -51.6 ± 0.6 kcal/mol
→ C[BH-](C)[OH+]C/C=C\CO: Ea = 59.4 ± 0.7 kcal/mol   energy change -7.2 ± 0.6 kcal/mol
→ C=CC1C[O+]1[BH-](C)C.O: Ea = 75.2 ± 0.6 kcal/mol   energy change 13.6 ± 0.6 kcal/mol  (loss of water)